Easiest reactions found, calculated (gas phase, no zero-point energy; reactants and products apart; closed-shell steps only)

reaction, barrier, reaction energy (kcal/mol)
NC/C(O)=N\CO >> NCC(=O)NCO  32.2 ± 0.5  -18.4 ± 0.5
NC/C(O)=N\CO >> C=O.N=C(O)CN  48.6 ± 0.5  13.3 ± 0.5
NC/C(O)=N\CO >> C=N/C(O)=C/N.O  57.2 ± 0.5  17.3 ± 0.5
NC/C(O)=N\CO >> C=NC(O)(O)CN  60.5 ± 0.5  0.6 ± 0.5
NC/C(O)=N\CO >> CN.O=C=NCO  85.7 ± 0.5  6.2 ± 0.5
C=C/C(=N/SCCl)ON >> NOC1=CCN1SCCl  45.8 ± 0.6  23.6 ± 0.6
C=C/C(=N/SCCl)ON >> C/C=C(/N=[S+]/CCl)O[NH-]  58.0 ± 2.1  43.9 ± 2.1
C=C/C(=N/SCCl)ON >> CC=C=NSCCl.N=O  61.8 ± 0.7  42.1 ± 0.6
C=C/C(=N/SCCl)ON >> C=C=C(NSCCl)ON  71.5 ± 0.6  28.9 ± 0.6
C#N.FCC1CCC1 >> F/C=N\CC1CCC1  71.7 ± 0.6  -11.0 ± 0.6
C#N.FCC1CCC1 >> FCC1CC=NCC1  73.1 ± 2.1  -29.4 ± 0.6
C#N.FCC1CCC1 >> N=CC1(CF)CCC1  90.3 ± 0.6  -10.7 ± 0.6
C#N.FCC1CCC1 >> N=CC(F)C1CCC1  95.0 ± 0.6  -10.2 ± 0.6